Isomers by computed energy, eV (gas phase, electronic energies; best shapes found; machine-learned potential)

| isomer | energy |
|---|---|
| CN(CS)N=O | 0.00 |
| C/N=N/OCS | 0.27 ± 0.02 |
| CN1CSN1O | 1.37 ± 0.02 |
| C[NH+](C[S-])N=O | 1.90 ± 0.02 |

| isomer | energy |
|---|---|
| CC/C(=N\OCCO)OC | 0.00 |
| CCC1(OC)NOCCO1 | 0.15 ± 0.03 |
| CC/C(=N/OCCO)OC | 0.25 ± 0.03 |
| C=CONC(O)(CC)OC | 0.35 ± 0.03 |
| CCC1(OC)OCC[NH+]1[O-] | 0.70 ± 0.03 |
| C/C=C(/NOCCO)OC | 1.00 ± 0.03 |

| isomer | energy |
|---|---|
| CCCCC[SH+][BH-](C)C(=O)CO | 0.00 |
| CCCCC[SH+][BH-](C)C(O)C=O | 0.16 ± 0.04 |
| CCCCC[SH+][BH-](C)C1(O)CO1 | 0.89 ± 0.04 |

| isomer | energy |
|---|---|
| C=CB1CCCC1 | 0.00 |
| C1CCC2CB2C1 | 1.00 ± 0.02 |
| C=CBCCC=C | 1.12 ± 0.02 |
| C=C/B=C/CCC | 1.73 ± 0.02 |

| isomer | energy |
|---|---|
| C=CCC(=O)CCC | 0.00 |
| CC/C=C1\CCCO1 | 0.06 ± 0.01 |
| CCCC(=O)C1CC1 | 0.09 ± 0.01 |
| CCC[C@]12C[C@H]1CO2 | 1.49 ± 0.01 |

| isomer | energy |
|---|---|
| C=C/C=N/OC/N=C/C | 0.00 |
| CC1N=CON2CC1C2 | 0.10 ± 0.03 |
| C/C=N/CON1C=CC1 | 1.15 ± 0.03 |
| C=CNCON1C=CC1 | 1.22 ± 0.03 |